[1,4] hydrogen shift, calculated (gas phase, electronic energies; closed-shell steps only; ±2 kJ/mol)

(barrier, reaction energy; kJ/mol)
CN(C)/C=C/[N+](=O)O[N+](=O)[O-]>>C[N+](C)=C=CN(O)O[N+](=O)[O-]  174  96
CC1=C/C(=C\NO)N1>>CC1=[NH+][C-](/C=N/O)C1  213  51
CC(C)C#CP(C)O>>CC(C)C=C=[P+](C)[O-]  266  34
[O-][n+]1snc2c1C=NC2F>>ON1SN=C2C1=C=NC2F  327  288
C=C(N)C(N)=S>>CC(=[NH2+])C(=N)[S-]  158  59
COC/C=C(/C)N=O>>CO/C=C/C(C)=[NH+]/[O-]  128  -51